Isomers by computed energy, kcal/mol (gas phase, electronic energies; best shapes found; from a machine-learned potential, ±0.5 kcal/mol)

isomer,energy
C/C(=C\Cl)O[SiH3],0
CC(=O)C([SiH3])Cl,10
C/C(O)=C(/[SiH3])Cl,17
C[C@@]1(Cl)O[C@@H]1[SiH3],34

isomer,energy
C1CC(C2CS2)C1,0
S=CCC1CCC1,3
S/C=C/C1CCC1,3